Dissociation, calculated reaction energy (gas phase, no zero-point energy; products in contact)

reaction energy in kcal/mol
CC#CCC([O-])O>>C=C=[C-]C.O=CO  15.7 ± 0.3
NSN/C=C1\CCCSS1>>N=CC1=[S+]SCCC1.N[S-]  36.4 ± 2.1
COC[O+](C)COC(F)(F)F>>C=[O+]C(F)(F)F.COCOC  37.1 ± 0.8
CC#CC([O-])O>>O=CO.[C-]#CC  7.5 ± 0.2